Calculated reaction energies (gas phase, electronic energies; products apart; closed-shell steps only)

O=NOC[C@@H]1C[SiH2]NO[C@H]1S
* O=NOCC(C=S)C[SiH2]NO, ΔE = 45 ± 3 kJ/mol
* N=O.O=C[C@@H]1C[SiH2]NO[C@H]1S, ΔE = 52 ± 9 kJ/mol
* N[Si@H]1C[C@@H](CON=O)[C@H](S)O1, ΔE = -350 ± 3 kJ/mol
* O=NOCC(C=[SH+])C[SiH2]N[O-], ΔE = 193 ± 9 kJ/mol
* C=C1C[SiH2]NOC1S.O=NO, ΔE = 57 ± 3 kJ/mol
* O=NOCC1C[SiH2][NH2+]O[C-]1S, ΔE = 269 ± 3 kJ/mol

C=C(F)SCCOCC
* C=COCC.CC(F)=S, ΔE = 33 ± 3 kJ/mol
* C=CSC(=C)F.CCO, ΔE = 71 ± 3 kJ/mol
* C#CSCCOCC.F, ΔE = 107 ± 3 kJ/mol
* C=C.C=C(F)SCCO, ΔE = 78 ± 3 kJ/mol
* C=C(F)SC(C)OCC, ΔE = -15 ± 3 kJ/mol
* C=CF.CCOCC=S, ΔE = 102 ± 3 kJ/mol
* C=C=S.CCOCCF, ΔE = 96 ± 3 kJ/mol

C=NC(=O)S[C@@H]1OC[C@H]1CC
* CCC(C=S)COCN=C=O, ΔE = -56 ± 3 kJ/mol
* C=NC(=O)S/C=C/CC.C=O, ΔE = 47 ± 3 kJ/mol
* C=CCC.C=NC(=O)SC=O, ΔE = 19 ± 3 kJ/mol
* C#N.CC[C@@H]1CO[C@H]1SC=O, ΔE = 44 ± 3 kJ/mol

O=C1NCCN1
* OC1=NCCN1, ΔE = 67 ± 2 kJ/mol
* NCCN=C=O, ΔE = 72 ± 2 kJ/mol
* O=C1N[CH-]C[NH2+]1, ΔE = 324 ± 2 kJ/mol
* N=CCNC=O, ΔE = 85 ± 2 kJ/mol
* O=C1N=CCN1.[H][H], ΔE = 152 ± 2 kJ/mol

C/C=N/C(N)(CN)OCNO
* C/C=N/C(=N)CN.OCNO, ΔE = 44 ± 3 kJ/mol
* C/C=N/C(N)(O)CN.C=NO, ΔE = 12 ± 3 kJ/mol
* C[C@@H]1N[C@@](N)(OCNO)[C@H]1N, ΔE = 20 ± 3 kJ/mol
* C/C=N/C(=C\N)OCNO.N, ΔE = 67 ± 3 kJ/mol
* C[C@@H]1N[C@](N)(CN)O[C@@H]1NO, ΔE = -66 ± 3 kJ/mol

CCS/C=N\PN
* CC.N/P=N/C=S, ΔE = 26 ± 2 kJ/mol